Calculated reaction energies (gas phase, electronic energies; products apart; closed-shell steps only)

reactant: CC#C[C:1]1=[CH:2][C@H]1[C@H](C)[S:3][CH3:4]
product: CC#C[C:1]12C(C(C)[S+:3]1[CH2-:4])[CH2:2]2
bonds: broken C4-H5; formed C1-S3, C2-H5
reaction energy: 21.9 ± 0.7 kcal/mol

reactant: CS[C@@H](C)[C@@H:3]1C=[C:2]1C#C[CH3:1]
product: CSC(C)[CH2:3]C=[C:2]=C=C=[CH2:1]
bonds: broken C1-H4, C2-C3; formed C3-H4
reaction energy: -8.7 ± 0.7 kcal/mol

reactant: CS[C@@H](C)[C@@H:2]1C=C1C#[C:1]C
product: CSC(C)[C:2]1=CC1=C=[CH:1]C
bonds: broken C2-H3; formed C1-H3
reaction energy: 8.8 ± 0.7 kcal/mol

reactant: NCCSC(=C/[OH:1])/N=[N:2]/CCl
product: NCCS/C(C=[O:1])=N/[NH:2]CCl
bonds: broken O1-H3; formed N2-H3
reaction energy: -8.1 ± 0.8 kcal/mol

reactant: N[CH2:1][CH2:2][S:3]C(/N=N/CCl)=[CH:4]/O
product: N[CH:1]=[CH2:2].O[CH2:4]C(/N=N/CCl)=[S:3]
bonds: broken C1-H5, C2-S3; formed C4-H5
reaction energy: 27.0 ± 0.8 kcal/mol

reactant: NC[CH2:1]SC(=C/O)/N=[N:2]/CCl
product: NC/[CH:1]=[S+]/C(=C/O)[N-][NH:2]CCl
bonds: broken C1-H3; formed N2-H3
reaction energy: 41.2 ± 2.2 kcal/mol

reactant: O/C=C(\N=N\CCl)S[CH2:3][CH2:2][NH2:1]
product: O/C=C(\N=N\CCl)S[CH:3]=[CH2:2].[NH3:1]
bonds: broken N1-C2, C3-H4; formed N1-H4
reaction energy: 16.2 ± 0.8 kcal/mol

reactant: NCCSC(=C/O)/[N:1]=N/[CH2:2]Cl
product: NCCS/C(=C/O)[NH:1]/N=[CH:2]/Cl
bonds: broken C2-H3; formed N1-H3
reaction energy: -0.9 ± 0.8 kcal/mol

reactant: O/[CH:3]=[C:2](\N=N\CCl)SCC[NH2:1]
product: O[CH2:3][C:2]1(/N=N/CCl)SCC[NH:1]1
bonds: broken N1-H4; formed N1-C2, C3-H4
reaction energy: -9.0 ± 0.8 kcal/mol

reactant: C[C@@H]1NC[C@@H:3]1[O:2]/C=N\C#[CH:1]
product: C[C@@H]1NC[C@@H:3]1[CH:1]=C=NC=[O:2]
bonds: broken O2-C3; formed C1-C3
reaction energy: -20.5 ± 0.7 kcal/mol